Computed reactions and their energies (gas phase, no zero-point energy; ±0.7 kcal/mol)

Reactions of C/C(=C\[SiH](C)C=N)CS
  C=C(CS)[C@@H]1[C@H](N)[Si@H]1C   energy change 21.5 kcal/mol
  C/C(=C/S)[C@@H]1[C@@H](N)[Si@H]1C   energy change 17.0 kcal/mol
  C[Si@@H]1C=N[C@](C)(CS)C1   energy change -16.4 kcal/mol
  C[Si@@H]1C=N[C@@](C)(CS)C1   energy change -15.9 kcal/mol
  C[C@@H](CS)[C@@H]1N=C[Si@H]1C   energy change 5.7 kcal/mol

Reactions of C=C(C)/C(C)=C1\NC1CC
  CCC1N=C1C(C)=C(C)C   energy change -5.0 kcal/mol
  CC/C=C1\NCC(C)=C1C   energy change -36.6 kcal/mol
  C=C(C)C(C)=C=NCCC   energy change -11.7 kcal/mol
  C=C(C)[C@@]1(C)[C@@H]2[C@@H](CC)N21   energy change 11.4 kcal/mol
  CCC1=C(C(C)=C(C)C)N1   energy change 25.1 kcal/mol